Calculated relative energies of isomers, eV (electronic energies, gas phase; best shapes found)

| isomer | energy |
|---|---|
| CC(=O)N/C(C)=C(\C)O | 0.00 |
| C/C(O)=C1/COC(C)N1 | 0.89 ± 0.03 |
| C/C=N/C(CO)=C(\C)O | 1.10 ± 0.03 |
| C[C@H]1N[C@@]2(CO1)O[C@H]2C | 1.33 ± 0.03 |
| C=COCC(=N)C(C)O | 1.47 ± 0.03 |
| C=COC/C(N)=C(/C)O | 1.55 ± 0.03 |

| isomer | energy |
|---|---|
| C/C(=N\N)C(=O)P | 0.00 |
| CC(/C=[PH+]/[O-])=N\N | 0.06 ± 0.02 |
| C/C(=N\N)C1OP1 | 0.58 ± 0.02 |
| C/C([CH-][O+]=P)=N\N | 1.29 ± 0.09 |
| C/C(NN)=C1\OP1 | 1.36 ± 0.02 |